Loss of ethylene, calculated barrier and reaction energy (electronic energies, gas phase; products apart; closed-shell steps only; machine-learned potential)

barrier, reaction energy in kJ/mol
C/C=C/C(CC)CO → C=C.CC/C=C/CO: 263 ± 1, +116 ± 1
C/C=C\C(C)(CC)CC → C=C.CC/C=C(\C)CC: 259 ± 2, +89 ± 2
CCC/C(F)=C(\C)C=O → C=C.C=C(F)C(C)C=O: 283 ± 3, +135 ± 3
CCO/C(F)=C(/O)CC → C=C.CCC(O)C(=O)F: 150 ± 3, -20 ± 3
C=C(NCC)C(N)Cl → C=C.C=C(N)C(N)Cl: 352 ± 2, +102 ± 2
CCC(=C=O)C(C)F → C=C.CC(F)C#CO: 305 ± 2, +249 ± 2
CCOC(=C=S)C(C)CC → C=C.CCC(C)C(=O)C=S: 205 ± 3, +15 ± 3
C/C=C/C(C)(F)CC → C=C.CC/C=C(\C)F: 270 ± 2, +123 ± 2
CCN1C(C)=C[C@@H](O)[C@H]1C → C=C.CC1=C[C@@H](O)[C@@H](C)N1: 312 ± 3, +106 ± 3
C#CC(CC)(CC)C(=C)CC → C=C.C=C=C(CC)C(=C)CC: 224 ± 2, +82 ± 2